Addition, calculated (electronic energies, gas phase; relative to separate molecules; closed-shell steps only)

barrier, reaction energy in kcal/mol
CO/C=C(\C)O.S=C1CC1(S)Cl → CO[C@@H](S[C@@H]1C[C@]1(S)Cl)C(C)=O: 6.5 ± 0.9, -46.1 ± 0.8
CC1(F)CP1O.NC(=O)N=S → C[C@@]1(F)[C@@H](S/N=C(/N)O)P1O: 10.4 ± 2.2, -37.4 ± 2.1
C1=COPC1.CNC(O)=C=O → C/N=C(/O)C(=O)C1COPC1: 19.0 ± 0.8, -50.9 ± 0.8
Cn1occoo1.OC#CCCS → CN1OCC(C(=C=O)CCS)OO1: 22.3 ± 0.9, -54.8 ± 0.9
C/N=C1/CC1S.ClC1CC=CN1 → CN[C@@]1([C@@H]2C=N[C@@H](Cl)C2)C[C@H]1S: 28.5 ± 0.8, -32.4 ± 0.8
N#C[SiH](O)F.SCc1ncco1 → N#C[Si@@](O)(F)[C@@]1(CS)N=CCO1: 38.7 ± 0.8, -8.8 ± 0.8
C=C(N)/C=N/O.FC/C=C/CCl → C=C(N)[C@@H](N=O)[C@@H](CCl)CCF: 40.4 ± 0.8, -3.8 ± 0.8
C1=COCO1.ClC1C=NCO1 → ClC1=CN(C2COCO2)CO1: 49.3 ± 0.8, -10.6 ± 0.8
CC(=O)NS.CSC1=NC1 → CSC1=CN1C(C)(O)NS: 49.5 ± 0.7, 33.0 ± 0.7
BOCNO.CC(C)(F)C#N → BOCN(O)C(=N)C(C)(C)F: 49.9 ± 0.8, -10.3 ± 0.8